Isomers by computed energy, kcal/mol (gas phase, electronic energies; best shapes found; ±0.7 kcal/mol)

CC1=C(F)[C@H]2N[C@@H]1CCO2 < C/C=C(\F)C1N=CCCO1 < C/C=C(F)/C=N\CCC=O < C=C/C=N\C(O)/C(F)=C/C
0.0, 5.2, 10.4, 15.5